Addition, calculated barrier and reaction energy (gas phase, no zero-point energy; relative to separate molecules; closed-shell steps only; from a machine-learned potential)

barrier, reaction energy in kJ/mol
- C=CSC(O)S.CC(Br)C=C=N → C[C@H](Br)[C@H](C#N)[C@@H](C)S[C@@H](O)S: 81 ± 4, -205 ± 4
- C1=C2SC2CC1.CC(N)(N)Cl → C[C@@](N)(Cl)[NH2+][C@@H]1CC[C@H]2S[C-]12: 124 ± 3, 62 ± 3
- N[C@@]12C[C@@H]1P2.O=CCl → O[C@@H](Cl)N[C@@]12C[C@@H]1P2: 125 ± 2, -37 ± 2
- C/C=C(/O)PC.C/C=C\F → CPC(=O)[C@@H](C)[C@H](C)CF: 126 ± 3, -147 ± 3
- O/C=N/O.O=NC(=O)CS → O=NC(O)(CS)O/N=C/O: 144 ± 9, -76 ± 9
- CC/C=C/F.PC1C=CN1 → CC[C@@H](CF)[C@H]1C=N[C@@H]1P: 149 ± 3, -141 ± 3
- C1=NCN=CC1.C=C1CC(N)=N1 → CC1(N2C=CC=NC2)CC(N)=N1: 150 ± 4, -113 ± 4
- B=CC#C.CCCCF → C=C=CBC(F)CCC: 156 ± 3, -221 ± 3
- Cc1nccn1C.SC[SiH2]Cl → CN1CC=NC1(C)SC[SiH2]Cl: 157 ± 3, 32 ± 3
- C=NCCF.Nc1nnc(N)[nH]1 → NC1=NNC(N)(C/N=C/CF)N1: 164 ± 4, -15 ± 4
- CC(C)=CC=N.NCC=S → CC(C)(CC=N)NCC=S: 208 ± 3, -53 ± 3
- CNSB(C)O.N/C=C\OCBr → CNSB(C)OC(CN)OCBr: 216 ± 4, -40 ± 4
- C=CBC(P)S.FC1=NN2CC12 → C=CB[C@@H](S)PN1[C@H](F)[C@H]2CN21: 265 ± 4, -132 ± 4
- C=C(F)N=C=O.CSC1(C)NN1 → CSC1(CC/C(F)=N\C=O)NN1: 292 ± 4, -59 ± 4
- C=COCON.CC(F)OC#N → C=C(OCON)C(=N)OC(C)F: 341 ± 4, -115 ± 4